CS(=O)(=O)C=N with 4 partners: lowest computed barriers found (electronic energies, gas phase; reactants and products apart; machine-learned potential)

| partner | products | barrier (kJ/mol) | reaction energy (kJ/mol) |
|---|---|---|---|
| dimethylborane | C#N.C[BH-](C)O[S+](C)O | 86 ± 3 | -13 ± 3 |
| hydrazine | CS(=O)O.N=CNN | 88 ± 2 | -45 ± 2 |
| phosphine | CS(=O)([O-])=C[NH2+]P | 154 ± 9 | 81 ± 2 |
| 1-methoxybutadiene | C=CC1NC=S(C)(=O)OC1OC | 197 ± 4 | 103 ± 4 |